[1,5] hydrogen shift, calculated barrier and reaction energy (gas phase, electronic energies; closed-shell steps only; machine-learned potential, ±0.02 eV)

(barrier, reaction energy; eV)
C=C/C(C)=C(/F)PC → C/C=C(C)\C(F)=P\C: 1.27, 0.03
C/N=N\C(=C=CN)ON → C=N/N=C(\C=C\N)ON: 0.83, -1.95
CCC(C)(NC)C(C)=C=O → C=[NH+]C(C)(CC)/C(C)=C/[O-]: 1.87, 1.44
C=C(Cl)c1ncc[nH]1 → C=C(Cl)C1=NCC=N1: 2.38, 0.77
CC(=O)/C=C(/C)S → CC(=S)/C=C(/C)O: 0.15, -0.08
NC(=O)C1=CCN1N → N/C(O)=C1\C=CN1N: 3.15, 1.24